Calculated relative energies of isomers, kJ/mol (gas phase, electronic energies; best shapes found; ±3 kJ/mol)

isomer,energy
CS[C@H](Br)[C@]1(C)S[C@@]1(O)F,0
CS/C(Br)=C(\C)C(O)(F)S,21
CS[C@]1(Br)[C@@](O)(F)[C@@]1(C)S,73

---

isomer,energy
N=CCC=C=O,0
N/C=C/C=C=O,1
NC1C=CC1=O,21
N[C@H]1[C@@H]2C(=O)[C@H]12,115
N=CC1C=C1O,166
[NH2+]=CC=C=C[O-],172

---

isomer,energy
C[Si]1(C)CC=CC(=O)C1,0
C[Si](C)(C)/C=C/C=C=O,96
C[Si]1(C)CC1/C=C/C=O,161
CC(=O)/C=C\C=[Si](C)C,173

---

isomer,energy
O=C1OC=CC1C(F)(F)F,0
O=C=C/C=C\OC(F)(F)F,106
OC#C/C=C\OC(F)(F)F,237
O=C=CC[C]OC(F)(F)F,329